Calculated reactions and barriers (gas phase, no zero-point energy; closed-shell steps only; ±0.9 kcal/mol)

Br/[CH:3]=N\C([CH2:1]Cc1ccccc1)=[O:2] → Br[CH2:3]/N=C1\[CH:1](Cc2ccccc2)[O:2]1 (rearrangement): broken C1-H4; formed C1-O2, C3-H4; ΔE +36 kcal/mol   barrier 71 kcal/mol